Calculated start, saddle point and product (gas phase, electronic energies; ±0.6 kcal/mol)

O=C1OCCN/C1=C/O → O=CC1=C(O)OCCN1 ([1,5] hydrogen shift)

Reactant (Å):
O 0.955 0.526 2.143
C 0.712 0.103 1.025
O 1.396 -0.966 0.592
C 1.195 -1.445 -0.747
C -0.225 -1.238 -1.206
N -0.475 0.191 -1.151
C -0.318 0.693 0.169
C -1.053 1.721 0.651
O -0.907 2.298 1.845
H 1.881 -0.914 -1.407
H 1.459 -2.498 -0.715
H -0.906 -1.821 -0.572
H -0.320 -1.583 -2.234
H -1.381 0.434 -1.525
H -1.838 2.168 0.051
H -0.175 1.817 2.288

Transition state (Å), 8.1 kcal/mol above it:
O 0.820 0.588 2.153
C 0.600 0.120 0.985
O 1.325 -0.939 0.651
C 1.189 -1.392 -0.711
C -0.232 -1.247 -1.200
N -0.561 0.171 -1.179
C -0.353 0.696 0.135
C -1.015 1.814 0.637
O -0.792 2.293 1.795
H 1.866 -0.808 -1.332
H 1.505 -2.430 -0.695
H -0.890 -1.849 -0.561
H -0.295 -1.620 -2.221
H -1.519 0.319 -1.465
H -1.762 2.310 0.012
H 0.115 1.463 2.207

Product (Å), at +7.1 kcal/mol:
O 0.852 0.572 2.176
C 0.590 0.123 0.974
O 1.320 -0.938 0.655
C 1.188 -1.388 -0.706
C -0.235 -1.240 -1.197
N -0.564 0.176 -1.169
C -0.344 0.699 0.145
C -1.041 1.843 0.614
O -0.878 2.361 1.732
H 1.865 -0.804 -1.326
H 1.501 -2.427 -0.693
H -0.891 -1.842 -0.557
H -0.301 -1.612 -2.218
H -1.527 0.323 -1.441
H -1.776 2.283 -0.077
H 0.245 1.363 2.296

Changing bonds at start, saddle and product (Å; atoms numbered as listed): O9–H16 0.98, 1.30, 1.60; O1–H16 1.72, 1.13, 1.00